Computed reactions and their energies (electronic energies, gas phase; relative to separate molecules; products apart, ions in contact; machine-learned potential, ±0.7 kcal/mol)

reaction, reaction energy (kcal/mol)
CC1=C(CS)N1.CCC1C=C1 >> CC[C@@H]1C[C@H]1[C@]1(CS)N=C1C  -87.3
CC1=C(CS)N1.CCC1C=C1 >> CCC1=C[C@@H]1[C@@]1(C)N[C@@H]1CS  -67.3
CC1=C(CS)N1.CCC1C=C1 >> CC[C@@H]1C[C@H]1[C@@]1(C)N/C1=C/S  -82.3
C[C@@H](CCO)[C@@H](O)SCN >> C=N.C[C@@H](CCO)[C@@H](O)S  20.9
C[C@@H](CCO)[C@@H](O)SCN >> CC(C=O)CCO.NCS  12.9
ClC[C+]1CCCC1 >> Cl.[CH2+]C1=CCCC1  7.9
ClC[C+]1CCCC1 >> Cl[C+]1CCCCC1  -8.4
ClC[C+]1CCCC1 >> [CH2+][C@@]1(CCl)C[C@H]1C  17.3